Isomers, calculated energies in eV (gas phase, no zero-point energy; best shapes found; ±0.03 eV)

| isomer | energy |
|---|---|
| NC1CC2C3N=P23C1 | 0.00 |
| C=C1CP2CC(N1)N2 | 0.06 |
| C=C(N)CP12=CC1N2 | 0.70 |
| C=C(N)CC1C=PN1 | 0.74 |
| C=C(N)C/P=C/C=N | 0.80 |
| CC1(N)CP23=CC2N13 | 0.93 |

---

| isomer | energy |
|---|---|
| C=C1BC(C)N=C1S | 0.00 |
| BC(C)NC(=S)C#C | 1.33 |
| BC=C=C(S)/N=C/C | 1.57 |
| BC(C)/N=C(/S)C#C | 1.94 |
| B/C(C)=N\C(S)=C=C | 3.14 |

---

| isomer | energy |
|---|---|
| C/C=C1\[C@@H](C)C[Si@H](O)C1(C)C | 0.00 |
| C=C[C@@]1(C(C)C)O[SiH2]C[C@@H]1C | 0.72 |
| C=CC(=C(C)C)C(C)C[SiH2]O | 1.00 |

---

| isomer | energy |
|---|---|
| C[C@@H]1N[C@H](CN)CN1C | 0.00 |
| CC(N)N(C)CCC=N | 0.44 |
| CC(N)N(C)C/C=C/N | 0.48 |

---

| isomer | energy |
|---|---|
| CC[C@]1(C)C[SiH2]S[C@H]1C | 0.00 |
| CCC1(C)CCS[SiH2]C1 | 0.05 |
| C[C@@H]1SCC[C@]1(C)C[SiH3] | 1.01 |
| C=C[C@](C)(C[SiH3])[C@H](C)S | 1.96 |
| C=CC(C)(C[SiH3])CCS | 1.99 |

---

| isomer | energy |
|---|---|
| CC(=O)C(C)(S)NC=P | 0.00 |
| CC(=O)[C@@]1(C)N[C@H](P)S1 | 0.21 |
| CC(=O)C(C)([S-])/[NH+]=C\P | 0.69 |
| CC(=O)C(C)([S-])/[NH+]=C/P | 0.84 |

---

| isomer | energy |
|---|---|
| NC(=O)C1COCO1 | 0.00 |
| C=C(OCO)C(N)=O | 0.22 |
| N/C(O)=C1/COCO1 | 1.15 |

---

| isomer | energy |
|---|---|
| CC1(O)PCC=C1F | 0.00 |
| CC(=O)/C(F)=C\CP | 0.22 |
| C=C/C(F)=C(/C)OP | 0.62 |
| C/C(O)=C(\F)C1CP1 | 0.64 |

---

| isomer | energy |
|---|---|
| CCC(=S)OCN(C)O | 0.00 |
| CCC(=S)ON(C)CO | 0.05 |
| CCC1(S)OCN(C)O1 | 0.07 |

---

| isomer | energy |
|---|---|
| CC[C@@]1(C)CC[C@]1(C)F | 0.00 |
| C=C(CC)C(C)(C)CF | 0.20 |
| CC[C@@]1(C)C[C@]1(C)CF | 0.40 |